Calculated barriers (gas phase, no zero-point energy; relative to the pair in contact; ±0.5 kcal/mol)

reactant: CCl.[N-]=[N+]=[N-]
product: CN=[N+]=[N-].[Cl-]
barrier: 14 kcal/mol